Calculated reactions, lowest barriers found (gas phase, no zero-point energy; relative to separate molecules; ±0.6 kcal/mol)

CP/C=C1/CO1.CSN(C)S
→ CP[C@@H](SN(C)SC)[C@@H]1CO1: activation energy 32.7 kcal/mol; ΔE -30.6 kcal/mol  (addition)

* * *

CO/C(F)=C1\BC1F
→ COC(F)=C=CBF: activation energy 22.5 kcal/mol; ΔE -49.1 kcal/mol
→ BC(F)=C=C(F)OC: activation energy 40.9 kcal/mol; ΔE 4.7 kcal/mol
→ CB/C(=C/F)C(=O)F: activation energy 61.9 kcal/mol; ΔE -59.7 kcal/mol